Loss of water, calculated reaction energy and barrier (electronic energies, gas phase; products apart; closed-shell steps only)

reaction energy, barrier in kcal/mol
CN(CCS)C(=O)O → CN1CCSC1=O.O: 5 ± 1, 59 ± 1
C[C@H]1C(=O)[C@](N)(O)N[C@H]1N → C[C@H]1C(=O)C(N)=N[C@H]1N.O: 1 ± 1, 44 ± 1
CCN1C(F)=NCP1O → CCn1pcnc1F.O: 17 ± 1, 60 ± 1
CC1(O)C=NCN[SiH2]1 → CC1=CN=CN[SiH2]1.O: -12 ± 1, 63 ± 1
CO[C@]1(F)CC[C@@H](O)C1 → COC1(F)C=CCC1.O: 13 ± 1, 71 ± 1
CCC(F)/C(=C\NO)ON → CC/C(F)=C(\C=N)ON.O: -27 ± 1, 39 ± 2